Calculated start, saddle point and product (gas phase, no zero-point energy; from a machine-learned potential, ±0.5 kcal/mol)

O=C1CC2=CC2C1=O → O=C1CC2(C=C2)C1=O ([1,3] shift of a group)

12
reactant, positions in Å
O 0.4 1.8 -1.7
C 0.1 1.0 -0.8
C 0.6 1.1 0.7
C 0.3 -0.3 1.0
C 0.5 -1.6 0.6
C -0.8 -1.0 0.2
C -0.9 -0.2 -1.0
O -1.6 -0.3 -2.0
H 1.6 1.3 0.7
H -0.0 1.8 1.2
H 1.2 -2.3 0.4
H -1.8 -1.3 0.7

12
transition state, 59.4 kcal/mol above the reactant
O 0.8 1.7 -1.8
C 0.1 1.2 -0.9
C 0.5 1.0 0.6
C 0.3 -0.4 0.8
C 0.7 -1.7 1.0
C -0.6 -1.4 0.5
C -1.1 0.3 -1.2
O -2.2 0.5 -1.6
H 1.5 1.3 0.7
H -0.1 1.6 1.2
H 1.5 -2.3 0.6
H -1.6 -1.7 0.3

12
product, +2.5 kcal/mol relative to the reactant
O 0.7 2.5 -1.4
C 0.4 1.5 -0.9
C 0.6 0.9 0.5
C -0.1 -0.3 0.1
C 0.1 -1.8 0.5
C -1.0 -1.2 0.9
C -0.4 0.2 -1.3
O -0.9 -0.2 -2.3
H 1.7 0.8 0.8
H 0.1 1.5 1.3
H 0.7 -2.6 0.4
H -2.0 -1.3 1.4

Bond lengths, start to saddle to product (Å; atoms in order): C6-C7 1.49, 2.46, 2.69; C4-C7 2.34, 2.57, 1.51


SC(Cl)Cl → Cl.S=CCl (loss of hydrogen chloride)

6
reactant, positions in Å
C -0.3 0.2 0.1
Cl -0.7 1.4 1.3
Cl -1.1 -1.4 0.4
S 1.5 0.1 0.1
H -0.6 0.6 -0.9
H 1.6 -0.8 -0.8

6
transition state, 41.1 kcal/mol above the reactant
C -0.1 0.6 0.2
Cl -0.7 1.6 1.4
Cl -0.7 -1.9 -0.4
S 1.5 0.1 0.2
H -0.7 0.5 -0.7
H 1.1 -1.0 -0.6

6
product, +5.0 kcal/mol relative to the reactant
C 0.0 0.8 0.5
Cl -0.5 2.2 1.4
Cl -0.4 -2.2 -1.3
S 1.5 0.3 0.4
H -0.8 0.3 0.1
H 0.6 -1.5 -0.8

Changing bonds at start, saddle and product (Å; atoms numbered as listed): C1-Cl3 1.77, 2.61, 3.60; S4-H6 1.34, 1.42, 2.43; Cl3-H6 2.98, 1.98, 1.29


C=C(OC[C@H](S)Br)N1C[C@@H]1C → C=CC/N=C(\C)OCC(S)Br

23
reactant, positions in Å
C -1.5 -1.4 1.5
C -0.6 -0.8 0.7
O -1.0 -0.2 -0.5
C -0.2 -0.4 -1.6
C -0.9 0.3 -2.8
S -0.1 -0.1 -4.3
Br -0.7 2.2 -2.5
N 0.8 -0.7 0.9
C 1.3 -0.6 2.2
C 1.4 0.6 1.2
C 0.5 1.8 1.5
H -2.5 -1.5 1.2
H -1.1 -1.8 2.4
H 0.8 -0.1 -1.5
H -0.2 -1.5 -1.8
H -2.0 0.1 -2.8
H -0.4 -1.4 -4.3
H 2.2 -1.1 2.4
H 0.6 -0.5 3.0
H 2.3 0.8 0.7
H 1.0 2.5 2.1
H 0.3 2.3 0.5
H -0.4 1.5 1.9

23
transition state, 29.1 kcal/mol above the reactant
C -1.4 -0.1 1.6
C -0.5 -0.7 0.7
O -1.1 -1.0 -0.5
C -0.3 -1.1 -1.7
C -0.9 -0.2 -2.8
S -0.1 -0.4 -4.3
Br -0.8 1.6 -2.3
N 0.8 -0.9 0.7
C 1.5 -0.4 1.9
C 1.5 0.9 1.3
C 0.6 1.9 1.7
H -2.4 0.0 1.4
H -1.1 -0.2 2.7
H 0.7 -0.8 -1.5
H -0.4 -2.2 -2.0
H -2.0 -0.4 -2.9
H -0.4 -1.7 -4.5
H 2.5 -0.9 2.0
H 1.0 -0.5 2.8
H 2.2 1.1 0.4
H 0.4 2.0 2.7
H 0.5 2.8 1.1
H -0.5 1.3 1.5

23
product, -20.7 kcal/mol relative to the reactant
C -1.5 -0.2 1.6
C -0.5 -0.7 0.5
O -1.2 -1.2 -0.5
C -0.4 -1.4 -1.7
C -1.0 -0.6 -2.8
S -0.1 -0.9 -4.4
Br -0.7 1.3 -2.4
N 0.8 -0.6 0.6
C 1.4 0.1 1.7
C 1.7 1.5 1.3
C 1.3 2.5 2.0
H -2.5 -0.5 1.3
H -1.2 -0.6 2.6
H 0.6 -1.2 -1.5
H -0.5 -2.5 -2.0
H -2.1 -0.7 -2.9
H -0.5 -2.2 -4.5
H 2.3 -0.4 1.9
H 0.8 0.1 2.6
H 2.2 1.6 0.4
H 0.8 2.4 3.0
H 1.6 3.6 1.7
H -1.5 0.9 1.7

Bond lengths, start to saddle to product (Å; atoms in order): N8-C10 1.47, 2.07, 2.41; C11-H23 1.09, 1.24, 3.28; C1-H23 3.09, 1.62, 1.09